[1,5] hydrogen shift, calculated reaction energy and barrier (gas phase, electronic energies; closed-shell steps only)

(reaction energy, barrier; kJ/mol)
Cc1nnc[nH]1 | CC1=NCN=N1 | 85 ± 2 | 233 ± 2
CC#CC(=O)CN | C=C=C=C(O)CN | 80 ± 2 | 266 ± 2
[SiH3]C1CC(=C=S)NN1 | [SiH2-]C1CC(C=S)=[NH+]N1 | 83 ± 9 | 223 ± 9
CC#C/C=N/NCF | C=C=C=CNNCF | 76 ± 2 | 308 ± 2
CCNC(F)C(F)=C=O | C/C=[NH+]/C(F)/C(F)=C/[O-] | 124 ± 3 | 141 ± 3